Computed activation energies (gas phase, no zero-point energy; relative to separate molecules; machine-learned potential)

C=C(C#CN=C=O)N(C)F

| product | barrier (kcal/mol) |
|---|---|
| C=NC(=C)C#CN=C=O.F | 47 ± 1 |
| CN1CC1=C=C(F)N=C=O | 55 ± 2 |

---

C=CO.O=C/C=C\F

| product | barrier (kcal/mol) |
|---|---|
| O=CCC(F)CC=O | 26 ± 1 |
| O[C@@H]1COC=C[C@@H]1F | 35 ± 1 |